Lowest calculated barriers found (gas phase, no zero-point energy; relative to separate molecules; products apart, ions in contact; closed-shell steps only; machine-learned potential)

Start: C1O[C@H]2SC[C@@H]12.S/N=N/C1CC1

| product | reaction energy (kcal/mol) | barrier (kcal/mol) |
|---|---|---|
| [S-][C@@H]1OC[C@@H]1CCC/C=N/N=[SH+] | 6.4 ± 2.2 | 82.6 ± 2.2 |

Start: FC1(F)C=CN=NC1

| product | reaction energy (kcal/mol) | barrier (kcal/mol) |
|---|---|---|
| FC1(F)C=NN=CC1 | -5.8 ± 0.6 | 41.5 ± 0.6 |
| FC1(F)C=C[N-][NH+]=C1 | -7.2 ± 0.6 | 49.5 ± 0.6 |
| F.Fc1ccnnc1 | -13.4 ± 0.6 | 51.5 ± 0.6 |
| FC1=CC(F)N=NC1 | 7.8 ± 0.6 | 64.6 ± 0.6 |
| FC1=CC=NN(F)C1 | 38.4 ± 0.6 | 67.9 ± 0.6 |
| FC1(F)C=NN2CC21 | 8.8 ± 0.6 | 69.1 ± 0.6 |

Start: CCN(C)[C@H](F)S[C@H](Cl)OC

| product | reaction energy (kcal/mol) | barrier (kcal/mol) |
|---|---|---|
| CC/[N+](C)=C\F.COC=S.[Cl-] | 14.3 ± 0.8 | 33.2 ± 0.8 |
| CCN(C)C(F)SC.O=CCl | -2.3 ± 0.8 | 75.8 ± 0.8 |
| C.CCN(C)C(F)SC(=O)Cl | -12.7 ± 0.8 | 97.2 ± 0.8 |